Calculated relative energies of isomers, kcal/mol (electronic energies, gas phase; best shapes found; from a machine-learned potential)

C=C(C#CCBr)CC < CC1(C#CCBr)CC1 < CCC(C)=C=C=CBr < CC(=C=C1CC1)CBr < C[C@@]12C[C@@H]1/C2=C/CBr
0.0, 7.6 ± 0.6, 8.0 ± 0.6, 15.4 ± 0.6, 16.8 ± 0.6

C/C(=C/N)C1CC=NC1 < C=C1CC=NC1(C)CN < C=C1CCNC(N)C1=C < C/C(C=N)=C(/C)CC=N < C=C(CC=N)/C(C)=C\N
0.0, 0.4 ± 0.6, 5.7 ± 0.6, 8.9 ± 0.6, 11.5 ± 0.6

CC1(Cl)C=COC(=O)C1 < O=C1CC(CCl)C=CO1 < CC1(Cl)C=COC(O)=C1 < CC(Cl)(C=C=O)CC=O < CC(Cl)(C=C=O)/C=C\O
0.0, 2.6 ± 0.6, 15.5 ± 0.6, 24.0 ± 0.6, 31.7 ± 0.6

CN=C=C=C(O)OC < COC=C=C=NCO < C=NC#CC(O)OC
0.0, 8.0 ± 0.6, 11.8 ± 0.6

CC(S)NC(=O)Cl < NC(O)(Cl)CC=S < O[C@@]1(Cl)C[C@@H](S)N1
0.0, 21.1 ± 0.5, 28.1 ± 0.5

C=C=NC(F)(C=O)CC < C#CNC(F)(C=O)CC < CC/C(F)=C\OC=C=N < C#CN1[C@@H](O)[C@@]1(F)CC < CC[C@@]1(F)N=C=C[C@H]1O < CC[C@@]1(F)N=C=C[C@@H]1O
0.0, 13.8 ± 0.6, 25.6 ± 0.6, 33.9 ± 0.6, 43.0 ± 2.1, 46.8 ± 2.1